Calculated reaction path (gas phase, no zero-point energy; from a machine-learned potential, ±0.03 eV)

C=C(CC(C)C)N=N → CC(C)CC1=NNC1 (ring closure (ring of 4))

Start (Å)
C -0.82 1.24 -2.11
C -1.03 0.60 -0.96
C -0.31 0.87 0.32
C 0.95 0.01 0.52
C 0.64 -1.48 0.47
C 1.62 0.38 1.84
N -2.09 -0.36 -0.86
N -2.18 -1.14 -1.82
H -0.09 2.03 -2.18
H -1.40 1.00 -2.99
H -1.00 0.68 1.15
H -0.02 1.92 0.36
H 1.64 0.24 -0.30
H -0.10 -1.74 1.24
H 0.24 -1.78 -0.49
H 1.54 -2.07 0.66
H 2.53 -0.19 1.99
H 0.95 0.16 2.67
H 1.87 1.44 1.87
H -3.00 -1.72 -1.64

Saddle point (Å), 1.54 eV above the start
C -0.90 0.86 -2.16
C -1.12 0.38 -0.83
C -0.42 0.75 0.42
C 0.92 0.01 0.60
C 0.70 -1.49 0.74
C 1.66 0.56 1.81
N -2.07 -0.54 -0.94
N -1.92 -0.91 -2.23
H 0.06 1.24 -2.51
H -1.76 1.24 -2.69
H -1.07 0.51 1.26
H -0.24 1.83 0.45
H 1.53 0.20 -0.29
H 0.09 -1.71 1.62
H 0.19 -1.90 -0.13
H 1.65 -2.01 0.85
H 2.61 0.06 1.95
H 1.07 0.41 2.72
H 1.85 1.63 1.71
H -2.87 -1.07 -2.62

Product (Å), +0.11 eV from the start
C -0.94 0.28 -2.21
C -1.22 0.17 -0.75
C -0.57 0.64 0.50
C 0.88 0.14 0.62
C 0.93 -1.38 0.71
C 1.55 0.78 1.83
N -2.25 -0.61 -0.88
N -2.05 -0.72 -2.32
H 0.02 -0.09 -2.58
H -1.16 1.25 -2.65
H -1.16 0.28 1.34
H -0.57 1.73 0.52
H 1.42 0.46 -0.27
H 0.43 -1.72 1.62
H 0.43 -1.85 -0.13
H 1.96 -1.73 0.74
H 2.58 0.45 1.93
H 1.02 0.49 2.75
H 1.54 1.86 1.77
H -2.87 -0.36 -2.80

Changing bonds at start, saddle and product (Å; atoms numbered as listed): C1–N8 2.76, 2.05, 1.49


NS[C@@]12C[C@@H](O1)[Si@@H](F)N2 → C=C[SiH](F)NC(=O)SN

Start (Å)
N -0.62 -1.64 2.25
S -1.68 -0.70 1.30
C -0.53 0.00 0.14
C -1.05 0.57 -1.19
C 0.18 1.49 -0.99
O -0.03 1.36 0.47
Si 1.60 0.26 -1.08
F 2.91 0.75 -0.33
N 0.61 -0.83 -0.17
H -0.90 -2.61 2.24
H -0.57 -1.29 3.19
H -1.98 1.13 -1.07
H -1.10 -0.12 -2.03
H 0.17 2.52 -1.34
H 2.06 -0.25 -2.37
H 0.92 -1.35 0.63

Saddle point (Å), 1.92 eV above the start
N -0.95 -2.00 1.74
S -1.44 -0.37 1.71
C -0.27 0.33 0.58
C -0.96 0.50 -1.27
C 0.14 1.41 -1.23
O -0.09 1.63 0.73
Si 1.72 0.51 -0.85
F 2.88 1.44 -0.32
N 0.89 -0.42 0.33
H -1.72 -2.61 1.48
H -0.62 -2.26 2.66
H -1.96 0.89 -1.38
H -0.80 -0.50 -1.65
H 0.02 2.47 -1.44
H 2.32 -0.31 -1.91
H 0.82 -1.42 0.48

Product (Å), -1.79 eV from the start
N -0.29 -2.04 2.73
S -0.80 -0.43 2.99
C -0.25 0.38 1.50
C -0.61 1.00 -3.04
C -0.23 1.30 -1.79
O -0.47 1.56 1.38
Si 0.99 0.24 -0.92
F 2.31 1.05 -0.62
N 0.39 -0.40 0.58
H -1.07 -2.67 2.71
H 0.37 -2.32 3.44
H -1.32 1.61 -3.58
H -0.21 0.14 -3.56
H -0.65 2.17 -1.30
H 1.34 -0.94 -1.73
H 0.50 -1.36 0.87

Bond lengths, start to saddle to product (Å; atoms in order): C3–C4 1.53, 1.98, 4.59; C5–O6 1.49, 1.98, 3.19


C=C(O)OC1(N)CCS1 → C=C=O.NC(=O)CCS (loss of ketene)

Start (Å)
C -0.46 1.09 -2.28
C 0.48 0.87 -1.37
O 1.67 0.30 -1.66
O 0.35 1.33 -0.08
C 0.08 0.42 0.94
N -0.25 1.23 2.05
C -0.93 -0.69 0.62
C 0.08 -1.83 0.37
S 1.44 -0.90 1.17
H -1.36 1.62 -2.00
H -0.31 0.78 -3.30
H 2.05 -0.04 -0.84
H -0.22 0.70 2.91
H 0.38 2.02 2.12
H -1.53 -0.88 1.50
H -1.58 -0.45 -0.22
H 0.29 -2.00 -0.68
H -0.15 -2.76 0.87

Saddle point (Å), 0.66 eV above the start
C -0.38 0.93 -2.35
C 0.56 0.79 -1.42
O 1.73 0.28 -1.41
O 0.23 1.43 -0.12
C -0.23 0.72 0.84
N -0.30 1.34 2.00
C -0.86 -0.64 0.69
C 0.19 -1.69 0.31
S 1.81 -1.21 0.98
H -1.27 1.49 -2.14
H -0.21 0.52 -3.34
H 1.95 -0.29 -0.40
H -0.53 0.80 2.82
H 0.19 2.21 2.11
H -1.31 -0.88 1.65
H -1.66 -0.55 -0.06
H 0.25 -1.78 -0.77
H -0.13 -2.65 0.71

Product (Å), -0.71 eV from the start
C -0.05 0.77 -3.13
C 1.08 0.44 -2.57
O 2.10 0.13 -2.09
O -0.07 1.20 -0.07
C -0.44 0.81 1.03
N -0.54 1.64 2.09
C -0.87 -0.62 1.26
C 0.00 -1.60 0.50
S 1.72 -1.61 1.08
H -0.81 1.21 -2.50
H -0.18 0.63 -4.19
H 2.12 -0.54 0.39
H -0.68 1.28 3.02
H -0.21 2.58 1.99
H -0.87 -0.85 2.33
H -1.91 -0.70 0.91
H -0.01 -1.37 -0.56
H -0.36 -2.61 0.64

Bond lengths, start to saddle to product (Å; atoms in order): C2–O4 1.37, 1.49, 2.86; O3–H12 0.97, 1.19, 2.57; C5–S9 1.91, 2.81, 3.25; S9–H12 2.27, 1.66, 1.34